Calculated reaction energies (electronic energies, gas phase; relative to separate molecules; products apart, ions in contact; closed-shell steps only)

Reactions of CC#CC#N.NO

| product | reaction energy (kcal/mol) | kind |
|---|---|---|
| C/C(=[C-]/C#N)[NH2+]O | 22.6 ± 0.5 | addition |
| C/C=C(\C#N)ON | -26.9 ± 0.5 | addition |
| CC#CC(=N)NO | -12.0 ± 0.5 | addition |
| CC#CC(=N)ON | -8.9 ± 0.5 | addition |
| CC(=C=C=N)ON | 3.2 ± 0.5 | addition |

Reactions of BC.N#Cc1ccc(C(F)(F)F)cc1

| product | reaction energy (kcal/mol) | kind |
|---|---|---|
| CB[C@H]1C=C(C(F)(F)F)C=C[C@@H]1C#N | 1.3 ± 1.0 | addition |
| CBC1C=C(C(F)(F)F)CC=C1C#N | -4.0 ± 1.0 | addition |
| CB[C@@]1(C(F)(F)F)C=C[C@H](C#N)C=C1 | 1.5 ± 1.0 | addition |
| CBC1C=C(C(F)(F)F)C=CC1=C=N | 18.7 ± 1.0 | addition |
| BC[C@@]1(C(F)(F)F)C=C[C@H](C#N)C=C1 | 13.6 ± 1.0 | addition |
| CBN=C=C1C=C[C@]2(C(F)(F)F)C[C@H]12 | 3.9 ± 1.0 |  |

Reactions of CC1(F)CC23C=P12OCC3

| product | reaction energy (kcal/mol) | kind |
|---|---|---|
| C[C@]1(F)C[C@]12C=POCC2 | -39.7 ± 0.7 |  |
| C=C(F)CC12CCOP1C2 | -41.5 ± 0.7 |  |
| C[C@]1(F)C[C@@]12C=POCC2 | -39.0 ± 0.7 |  |
| C=C1C=P(=C(C)F)OCC1 | 1.1 ± 0.7 |  |
| C[C@]1(F)[C@H]2[C@H]3CCOP1[C@H]32 | -38.9 ± 0.7 |  |

Reactions of C=[N+](C)[O-].N#Cc1ccco1

| product | reaction energy (kcal/mol) | kind |
|---|---|---|
| CN1CN=C(c2ccco2)O1 | -25.1 ± 0.8 | [3+2] cycloaddition |
| CN1C[C@H]2C=CO[C@@]2(C#N)O1 | -16.9 ± 0.8 | [3+2] cycloaddition |
| CN1C[C@H]2C=C(C#N)O[C@H]2O1 | -21.0 ± 0.8 | [3+2] cycloaddition |
| C=[N+](C)O/C(C#N)=C\C=C/[O-] | 27.9 ± 0.8 |  |

Reactions of C=CC[N+](=C)C

| product | reaction energy (kcal/mol) | kind |
|---|---|---|
| C[N+]1=CCCC1 | -29.0 ± 0.4 |  |
| C#[N+]C.C=CC | 32.2 ± 0.4 | loss of propene |
| C#C.C=[N+](C)C | 34.8 ± 0.4 | loss of acetylene |
| C=CC.C=[N+]=C | 37.2 ± 0.4 | loss of propene |
| C=[N+]1CCCC1 | -20.4 ± 0.4 |  |

Reactions of CN(C)C#N.O=CO

| product | reaction energy (kcal/mol) | kind |
|---|---|---|
| CN(C)C(=N)OC=O | -10.3 ± 0.6 | addition |
| CNC.N#COC=O | 23.9 ± 0.6 |  |
| CN1C/C1=N\C(O)O | 27.1 ± 0.6 |  |
| CN(C)/C=N/OC=O | 24.8 ± 0.6 | addition |
| CN(C)C(=N)C(=O)O | -17.5 ± 0.6 | addition |
| CN(C#N)CC=O.O | 11.1 ± 0.6 |  |

Reactions of C=CC=C.N#CCC(=O)O

| product | reaction energy (kcal/mol) | kind |
|---|---|---|
| O=C(O)CC1=NCC=CC1 | -26.1 ± 0.7 | [4+2] cycloaddition |
| N#CCC1(O)CC=CCO1 | -12.7 ± 0.7 | [4+2] cycloaddition |
| C=CC(C)O/C(O)=C\C#N | 3.1 ± 0.7 | addition |
| C=CC(C)N=C=CC(=O)O | 0.0 ± 0.7 | addition |
| C=C[C@H](C)[C@@H](C#N)C(=O)O | -21.9 ± 0.7 | addition |

Reactions of CC#CSC=O.CC1NN=C1F

| product | reaction energy (kcal/mol) | kind |
|---|---|---|
| CC#CS[C@H](O)[C@]1(F)N=N[C@H]1C | -11.8 ± 0.8 | addition |

Reactions of C=CN(C)C.CC#CC#N

| product | reaction energy (kcal/mol) | kind |
|---|---|---|
| C=CN=C=C=C(C)N(C)C | -2.0 ± 0.7 |  |

Reactions of N=C(CBr)CCC=O

| product | reaction energy (kcal/mol) | kind |
|---|---|---|
| OC1CCC(CBr)=N1 | -8.4 ± 0.6 |  |
| OC1CC/C(=C/Br)N1 | -4.7 ± 0.6 |  |
| OC1CC=C(CBr)N1 | -3.4 ± 0.6 |  |
| N/C(=C/Br)CCC=O | 2.7 ± 0.6 | [1,3] hydrogen shift |
| NC1(CBr)CC=CO1 | -1.3 ± 0.6 |  |
| N=C1CC[C@H](O)[C@H]1Br | -7.3 ± 0.6 |  |
| CC/C(CBr)=N\C=O | -1.6 ± 0.6 |  |
| CCC=O.N#CCBr | 12.2 ± 0.6 |  |

Reactions of CCCCC(CC)SC#N

| product | reaction energy (kcal/mol) | kind |
|---|---|---|
| CC/C=C\CCC.N=C=S | 19.1 ± 0.7 |  |
| CC/C=C/CCC.N#CS | 26.3 ± 0.7 |  |
| C/C=C\CCCC.N#CS | 27.2 ± 0.7 |  |
| C#N.CCCCC(=S)CC | 21.5 ± 0.7 | loss of hydrogen cyanide |
| CC[C@H]1C[C@H](CC)C(=N)S1 | -10.8 ± 0.7 |  |
| C=C.CCC(CC)SC#N | 26.1 ± 0.7 | loss of ethylene |

Reactions of CC(C)(C=N)COCN

| product | reaction energy (kcal/mol) | kind |
|---|---|---|
| C=N.CC(C)(C=N)CO | 15.7 ± 0.6 |  |
| CC(C)COCNC=N | -5.2 ± 0.6 |  |
| CC1(C)CO[C@H](N)[C@H]1N | -16.4 ± 0.6 |  |
| CC(C=N)(CO)CCN | -4.9 ± 0.6 |  |
| CC(C)(C)C=N.NC=O | -11.7 ± 0.6 |  |
| C#N.CC(C)COCN | 9.5 ± 0.6 | loss of hydrogen cyanide |